Isomers, calculated energies in eV (electronic energies, gas phase; best shapes found; machine-learned potential, ±0.03 eV)

C[C@H]1CCNC[C@@H]1Cl < C=C[C@H](C)[C@@H](Cl)CN < C[C@H]1[C@H](CN)C[C@@H]1Cl < C[C@H]1[C@H](C)C1(Cl)CN < C=CC(C)[C-](Cl)C[NH3+]
0.00, 0.75, 0.77, 0.94, 3.45

C=NOC(C)(N)C(N)=S < C=NOC(C)(N)C(=N)S < C/C(N)=C(/N)SCN=O < C=NO[C@]1(C)N[C@@]1(N)S
0.00, 0.57, 1.11, 1.45